Calculated relative energies of isomers, kcal/mol (gas phase, electronic energies; best shapes found)

CC/N=C(F)\C(CS)=N\N < C/N=C(\F)C1(N(C)N)CS1 < C=C(/C(F)=N/CS)N(C)N < C=N[C@@H](F)[C@]1(N(C)N)CS1 < C=N/C(F)=C(/CS)N(C)N < CN(N)C1(CS)CN=C1F < C=[N+](N)[C-](CS)/C(F)=N\C
0.0, 13.0 ± 0.7, 16.2 ± 0.7, 19.2 ± 0.7, 23.6 ± 0.7, 24.6 ± 0.7, 39.8 ± 0.7

---

C#CC1(C)BCCO1 < C#CC(=C)BCCO < C#CC1=[O+]CC[BH2-]C1 < C#CC1(C)[BH2-]CC=[O+]1 < CC12BCCOC1=C2 < C#CC1(C)[BH-]=CC[OH+]1
0.0, 4.0 ± 0.6, 18.9 ± 0.6, 23.2 ± 0.6, 25.9 ± 0.6, 45.2 ± 0.6

---

N#CCC/N=C/c1ccc(F)cc1 < N#C/C=C\C(N)c1ccc(F)cc1 < N#CC/C=N/Cc1ccc(F)cc1 < N#CC[C@@H]1N[C@H]1c1ccc(F)cc1 < N#CCC(=N)/C=C1/C=CC(F)=CC1 < N#CC/C=[NH+]\[CH-]c1ccc(F)cc1 < N#CC/C=[NH+]/[CH-]c1ccc(F)cc1 < N=C1C[C@H]2[C@H](c3ccc(F)cc3)N12 < N#CCC1[NH2+][C-]1c1ccc(F)cc1
0.0, 5.9 ± 0.9, 6.3 ± 0.9, 13.4 ± 0.9, 25.5 ± 0.9, 30.8 ± 0.9, 34.3 ± 0.9, 36.1 ± 0.9, 61.3 ± 0.9

---

CCCC1CCPO1 < C[C@@H]1C[C@@H](O)CCP1 < CC(C)PCCC=O < CCPC(C)CC=O
0.0, 4.5 ± 0.6, 16.7 ± 0.6, 17.1 ± 0.6

---

C#CC(CC=C)=C(C)C < C#C[C@@]1(C(=C)C)C[C@@H]1C < C=C1C=C=C(C(C)C)C1 < CC1(C)CC2C=C=C1C2
0.0, 7.1 ± 0.4, 28.0 ± 2.0, 40.6 ± 0.4

---

C=NNC(C)=S < C=N/N=C(\C)S < CC1(S)CN=N1 < C=NN1SC1C < C=C(S)/N=N\C
0.0, 7.3 ± 0.4, 20.7 ± 0.4, 28.1 ± 0.4, 28.6 ± 0.4

---

C[C@@H]([C@H](C)N)[C@H](C)O < CNC[C@H](C)[C@H](C)O < COC(C)C(C)(C)N < CO[C@@H](C)[C@@H](C)CN
0.0, 4.1 ± 0.6, 5.8 ± 0.6, 10.6 ± 0.6

---

C/C=C\C(=N)CCl < C=CC/N=C/CCl < C=C[C@@H]1N[C@H]1CCl < C=C[CH-]/[NH+]=C/CCl
0.0, 11.1 ± 0.5, 18.9 ± 0.5, 32.5 ± 0.5

---

O=C(O)/C=N/CC1CCC1 < O=C(O)[C@@H]1N[C@H]1C1CCC1 < [O-]/C(O)=C\[NH+]=C\C1CCC1
0.0, 1.7 ± 0.7, 10.7 ± 0.7

---

C/C(=C\F)C1=COC1 < CC1=C(CO)C=C1F < CC1=C2CO[C@@H]2[C@H]1F
0.0, 29.0 ± 0.6, 32.0 ± 0.6